Calculated relative energies of isomers, eV (gas phase, no zero-point energy; best shapes found)

isomer,energy
N#CCC1(O)NCCC1=O,0.00
N#CCC(=O)C(=O)CCN,0.28 ± 0.03
N#C/C=C(/O)C(=O)CCN,0.29 ± 0.03
N#CCC(=O)/C(O)=C\CN,0.59 ± 0.03
N=C=CC(=O)C(=O)CCN,1.09 ± 0.03

isomer,energy
C=C[C@H]1C[C@H]1C=C,0.00
C=C1[C@H](C)[C@H]2C[C@@H]12,0.17 ± 0.01
C=C=CC/C=C/C,0.20 ± 0.01
C#CCC(C)C=C,0.25 ± 0.01
C#C[C@H]1C[C@H]1CC,0.44 ± 0.01
C/C=C/C1C=C1C,0.81 ± 0.01

isomer,energy
CN(S)CCC=C=N,0.00
CN1CCC([C]N)S1,0.30 ± 0.02
CN(S)CCC#CN,0.47 ± 0.02
N[C]C1CCN(S)C1,0.56 ± 0.02

isomer,energy
FC1COC(=S)NO1,0.00
NS[C]OCC(=O)F,0.21 ± 0.02
OCC1(F)ONC1=S,0.73 ± 0.02
NOC1(F)COC1=S,0.77 ± 0.02